[1,3] hydrogen shift: 25 computed examples (gas phase, no zero-point energy; closed-shell steps only)

(barrier; kcal/mol)
CS(=O)(=O)C(CC=O)CCC(=O)O>>C=S(=O)(O)C(CC=O)CCC(=O)O  64.8 ± 0.9
CC(=O)C(C)CC=O>>C/C(O)=C(\C)CC=O  72.9 ± 0.3
C/[O+]=C(\O)C[SiH3]>>CO/C([OH2+])=C/[SiH3]  81.7 ± 0.4
CC1=CCC(Cl)C(=O)N1>>CC1=CCC(Cl)=C(O)N1  70.2 ± 0.6
CCCC(C)(N)C=S>>CCCC(C)([NH3+])[C-]=S  61.6 ± 0.6
C/N=C1\CCC(C)=C(Cl)C1>>CNC1=CC(Cl)=C(C)CC1  60.9 ± 0.7
CC(CC=O)C(F)(F)F>>CC(/C=C/O)C(F)(F)F  70.8 ± 0.6
CO[C@@]1(C)C=CCS[C@H]1CN>>COC1(C)C=CCS[C-]1C[NH3+]  62.9 ± 0.8
C=CCC(CC=O)CCC>>C=CCC(/C=C/O)CCC  70.5 ± 0.4
Nc1ncn(O)n1>>N=c1ncn(O)[nH]1  69.8 ± 0.5
COC(=O)CC(CC=O)C(=O)O>>CO/C(O)=C/C(CC=O)C(=O)O  77.2 ± 0.5
C=C(C)C(O)=S>>C=C(C)C(=O)S  29.4 ± 0.4
CC[C@@]1(C(=O)CC=O)C[C@H]1C>>CC[C@@]1(/C(O)=C/C=O)C[C@H]1C  55.5 ± 0.5
CC(=O)CC(CC=O)CCO>>C/C(O)=C\C(CC=O)CCO  73.1 ± 0.5
C=C(S)C(C)CC(C)=O>>C=C(S)C(C)/C=C(\C)O  67.4 ± 0.6
CO/C(S)=C\C(O)(F)OO>>COC(=S)CC(O)(F)OO  44.9 ± 0.7
CCC(CCl)CC=O>>CCC(/C=C/O)CCl  73.7 ± 0.6
CSC(F)(C=O)CC=O>>CSC(F)(C=O)/C=C\O  70.4 ± 0.7
N#CSC(=O)CC=O>>N#CSC(=O)/C=C/O  59.6 ± 0.6
Nc1ncn(O)n1>>Nc1ncn([O-])[nH+]1  43.4 ± 0.5
C[BH2-]/[NH+]=C/CCl>>CBNCCCl  24.8 ± 0.4
NC1=NC(=C=O)C1>>N=C1CC(=C=O)N1  61.4 ± 0.5
C=CC(=O)[C@@]1(C)O[C@H]1NN>>C=CC(=O)C1(C)O[C-]1N[NH3+]  67.0 ± 0.7
CS(=O)(=O)C(CC=O)CC(N)=O>>CS(=O)(O)=C(CC=O)CC(N)=O  70.7 ± 0.8
N#CCC(C=O)CC=O>>N#CCC(C=O)/C=C/O  71.0 ± 0.7